Lowest calculated barriers found (electronic energies, gas phase; products apart; from a machine-learned potential, ±0.6 kcal/mol)

From CC1CNCOP1F

| product | barrier (kcal/mol) | reaction energy (kcal/mol) | kind |
|---|---|---|---|
| C=NCC(C)P(O)F | 36.3 | 8.5 |  |
| CC1=POCNC1.F | 70.6 | 41.8 | loss of hydrogen fluoride |
| CC(CNC=O)PF | 71.8 | 15.9 |  |
| C[C-]1C[NH2+]COP1F | 72.3 | 57.3 | hydrogen shift |